Calculated reactions, lowest barriers found (gas phase, electronic energies; products apart; closed-shell steps only)

Reactant: CC(=O)[C@@]1(C)CNC[C@@H](Br)O1
Product: Br.CC(=O)C1(C)CNC=CO1
Barrier: 153 ± 3 kJ/mol
Reaction energy: +71 ± 3 kJ/mol

Reactant: CC(=O)[C@@]1(C)CNC[C@@H](Br)O1
Product: CC(=O)C1(C)C[NH2+]C[C-](Br)O1
Barrier: 323 ± 3 kJ/mol
Reaction energy: +284 ± 3 kJ/mol

Reactant: CC(=O)[C@@]1(C)CNC[C@@H](Br)O1
Product: CC(=O)C(C)([O-])C[NH+]1CC1Br
Barrier: 336 ± 4 kJ/mol
Reaction energy: +267 ± 3 kJ/mol

Reactant: CC(=O)[C@@]1(C)CNC[C@@H](Br)O1
Product: CC(=O)/C(C)=C\NCC(O)Br
Barrier: 339 ± 3 kJ/mol
Reaction energy: -2 ± 4 kJ/mol

Reactant: CC(=O)[C@@]1(C)CNC[C@@H](Br)O1
Product: CC(=O)C(C)(O)CN/C=C/Br
Barrier: 371 ± 3 kJ/mol
Reaction energy: +40 ± 3 kJ/mol

Reactant: CC(=O)[C@@]1(C)CNC[C@@H](Br)O1
Product: C=NC[C@@H](Br)O[C@@H](C)C(C)=O
Barrier: 481 ± 4 kJ/mol
Reaction energy: +78 ± 3 kJ/mol

Reactant: CC1C=NOCC1=O
Product: CC1=C(O)CON=C1
Barrier: 301 ± 2 kJ/mol
Reaction energy: +20 ± 2 kJ/mol

Reactant: CC1C=NOCC1=O
Product: CC1C=NOC=C1O
Barrier: 301 ± 2 kJ/mol
Reaction energy: +37 ± 2 kJ/mol

Reactant: CC1C=NOCC1=O
Product: C/C=C/N=O.C=C=O
Barrier: 303 ± 2 kJ/mol
Reaction energy: +183 ± 9 kJ/mol

Reactant: CC1C=NOCC1=O
Product: CC1C=[NH+]OC=C1[O-]
Barrier: 316 ± 2 kJ/mol
Reaction energy: +195 ± 3 kJ/mol

Reactant: CC1C=NOCC1=O
Product: CC1[C]NOCC1=O
Barrier: 321 ± 2 kJ/mol
Reaction energy: +139 ± 2 kJ/mol

Reactant: CC1C=NOCC1=O
Product: C=C1O[C@@H](N=O)[C@@H]1C
Barrier: 338 ± 9 kJ/mol
Reaction energy: +167 ± 2 kJ/mol

Reactant: CC1C=NOCC1=O
Product: C=C1O[C@@H](N=O)[C@H]1C
Barrier: 342 ± 9 kJ/mol
Reaction energy: +169 ± 2 kJ/mol

Reactant: CC1C=NOCC1=O
Product: CC1C(=N)OCC1=O
Barrier: 345 ± 2 kJ/mol
Reaction energy: -168 ± 2 kJ/mol

Reactant: CC1C=NOCC1=O
Product: CC(=O)/C(C)=C\N=O
Barrier: 383 ± 9 kJ/mol
Reaction energy: +74 ± 2 kJ/mol

Reactant: NC1=C2CNC(CO1)O2
Product: C=CNCC(=O)C(N)=O
Barrier: 123 ± 3 kJ/mol
Reaction energy: -193 ± 3 kJ/mol

Reactant: NC1=C2CNC(CO1)O2
Product: C=C([O-])C(=[NH2+])OCC=N
Barrier: 124 ± 3 kJ/mol
Reaction energy: +7 ± 3 kJ/mol

Reactant: NC1=C2CNC(CO1)O2
Product: N=C1OC[C@@H]2NC[C@H]1O2
Barrier: 145 ± 3 kJ/mol
Reaction energy: -141 ± 3 kJ/mol

Reactant: NC1=C2CNC(CO1)O2
Product: N=C=C1CNC(CO)O1
Barrier: 242 ± 3 kJ/mol
Reaction energy: -9 ± 3 kJ/mol

Reactant: CC1CSC(=C=O)C1=O
Product: CC1=C([O-])C(=C=O)[SH+]C1
Barrier: 286 ± 3 kJ/mol
Reaction energy: +266 ± 3 kJ/mol

Reactant: CC1CSC(=C=O)C1=O
Product: CC(=C=O)CSC=C=O
Barrier: 322 ± 3 kJ/mol
Reaction energy: +112 ± 3 kJ/mol

Reactant: CC1CSC(=C=O)C1=O
Product: C[C@@H]1C(=O)[C@@H]2S[C@H]1C2=O
Barrier: 347 ± 3 kJ/mol
Reaction energy: +28 ± 3 kJ/mol

Reactant: CC1CSC(=C=O)C1=O
Product: CC1C=[S+]C(C=O)=C1[O-]
Barrier: 352 ± 3 kJ/mol
Reaction energy: +81 ± 3 kJ/mol

Reactant: COC(=N)[C@@](C)(S)[C@@H](O)F
Product: CO/C(N)=C(/C)S.O=CF
Barrier: 140 ± 3 kJ/mol
Reaction energy: +90 ± 3 kJ/mol

Reactant: COC(=N)[C@@](C)(S)[C@@H](O)F
Product: COC(=N)C(C)(S)C=O.F
Barrier: 200 ± 3 kJ/mol
Reaction energy: +45 ± 3 kJ/mol

Reactant: COC(=N)[C@@](C)(S)[C@@H](O)F
Product: CO.C[C@@](S)(C#N)[C@@H](O)F
Barrier: 281 ± 3 kJ/mol
Reaction energy: +67 ± 3 kJ/mol

Reactant: [BH3-]/[O+]=C(/F)CSC
Product: BOC(F)CSC
Barrier: 51 ± 2 kJ/mol
Reaction energy: -143 ± 2 kJ/mol

Reactant: [BH3-]/[O+]=C(/F)CSC
Product: C[S+]1[BH2-]OC(F)=C1.[H][H]
Barrier: 140 ± 2 kJ/mol
Reaction energy: -16 ± 2 kJ/mol

Reactant: [BH3-]/[O+]=C(/F)CSC
Product: C=S.[BH3-][OH+]C(=C)F
Barrier: 249 ± 2 kJ/mol
Reaction energy: +212 ± 2 kJ/mol

Reactant: [BH3-]/[O+]=C(/F)CSC
Product: B.CSC=C=O.F
Barrier: 297 ± 2 kJ/mol
Reaction energy: +173 ± 2 kJ/mol

Reactant: [BH3-]/[O+]=C(/F)CSC
Product: F.[BH3-][O+]=C1CSC1
Barrier: 355 ± 2 kJ/mol
Reaction energy: +74 ± 2 kJ/mol